Computed barriers and reaction energies (gas phase, electronic energies; relative to separate molecules; closed-shell steps only; from a machine-learned potential)

C(#[C:1]c1ccco1)[CH2:2][O:3]c1cccc[cH:4]1 → C(=[C:1](c1ccco1)[CH:4]1C=CC=CC1=[O:3])=[CH2:2] ([3,3] sigmatropic shift): broken C2–O3; formed C1–C4; barrier 1.76 ± 0.03 eV, ΔE = 0.30 ± 0.03 eV

C(#C[CH2:1]Oc1cccc[cH:2]1)c1ccco1 → C(#C[CH-:1]/[O+]=C1/C=CC=C[CH2:2]1)c1ccco1 ([1,4] hydrogen shift): broken C1–H3; formed C2–H3; barrier 2.83 ± 0.03 eV, ΔE = 2.44 ± 0.09 eV


C[C@@H]1[C@@H](Cl)[C:3]1=[CH2:2].NNSC[SH:1] → C[C@@H]1[C@@H](Cl)[C@H:3]1[CH2:2][S:1]CSNN (addition): broken S1–H4; formed S1–C2, H4–C3; barrier 2.52 ± 0.03 eV, ΔE = -1.58 ± 0.03 eV

C[C@@H]1[C@@H](Cl)[C:3]1=[CH2:2].NNS[CH2:1]S → C[C@@H]1[C@@H](Cl)[C@H:3]1[CH2:2][C@H:1](S)SNN (addition): broken C1–H4; formed C1–C2, H4–C3; barrier 3.51 ± 0.03 eV, ΔE = -1.67 ± 0.03 eV


Cn1c(=S)c[cH:2][pH:1]1 → C[N+]1=[P:1][CH2:2]C=C1[S-] ([1,2] hydrogen shift): broken P1–H3; formed C2–H3; barrier 1.29 ± 0.02 eV, ΔE = 1.04 ± 0.09 eV

C[n:1]1c(=S)cc[pH:2]1 → C[NH+:1]1C([S-])=CC=[P:2]1 ([1,2] hydrogen shift): broken P2–H3; formed N1–H3; barrier 1.98 ± 0.02 eV, ΔE = 0.91 ± 0.02 eV

Cn1c(=[S:2])cc[pH:1]1 → Cn1c([SH:2])cc[p:1]1 ([1,5] hydrogen shift): broken P1–H3; formed S2–H3; barrier 2.49 ± 0.02 eV, ΔE = -0.32 ± 0.02 eV

Cn1[pH]c[cH:1]c1=[S:2] → CN1PC=[C:1]=C1[SH:2] ([1,3] hydrogen shift): broken C1–H3; formed S2–H3; barrier 2.90 ± 0.02 eV, ΔE = 2.58 ± 0.02 eV

Cn1[pH:1]c[cH:2][c:3]1=[S:4] → CN1[P:1]=C[C@H:2]2[C@@H:3]1[S:4]2 (rearrangement): broken P1–H5; formed C2–S4, C3–H5; barrier 3.39 ± 0.09 eV, ΔE = 0.59 ± 0.02 eV